Computed reactions, easiest found (electronic energies, gas phase; products apart)

From C[N+]1(/N=C(/N)O)[BH2-]C1

| product | barrier (kcal/mol) | reaction energy (kcal/mol) |
|---|---|---|
| C[N+]1(C)[BH2-]OC(N)=N1 | 35.4 ± 0.6 | -44.1 ± 0.6 |
| C=[N+]([BH2-]C)/N=C(/N)O | 59.8 ± 2.1 | -6.4 ± 0.6 |
| C[N+]1(N=C=N)[BH2-]C1.O | 63.0 ± 0.6 | 32.6 ± 0.6 |
| C[N+]12C[BH-]1N2C(N)O | 74.7 ± 0.6 | 23.9 ± 0.6 |